Calculated reactions, lowest barriers found (gas phase, electronic energies; relative to the pair in contact; products in contact; closed-shell steps only; machine-learned potential)

**N#Cc1ccc(CC(=O)F)cc1.[Br-]**
- C=C([O-])F.N#Cc1ccc(Br)cc1: reaction energy 215 ± 4 kJ/mol, barrier 270 ± 4 kJ/mol
- N#CC1=C[C@H]2OC(F)=C[C@H]2C=C1.[Br-]: reaction energy 224 ± 4 kJ/mol, barrier 317 ± 4 kJ/mol
- N#Cc1ccc(C([O-])(F)CBr)cc1: reaction energy 149 ± 4 kJ/mol, barrier 371 ± 4 kJ/mol
- N#CC1=C[C@H]2O[C@H](F)C=C2C=C1.[Br-]: reaction energy 207 ± 4 kJ/mol, barrier 401 ± 4 kJ/mol

**COCCC(=O)F.O=[N+]=O**
- C/[O+]=C\CC(=O)F.O=NO: reaction energy -44 ± 3 kJ/mol, barrier 222 ± 9 kJ/mol